Substituent effects on [R]C=C with nitrone ([3+2] cycloaddition), calculated (electronic energies, gas phase; relative to separate molecules; lowest routes found; machine-learned potential, ±2 kJ/mol)

R = chloro: C=CCl.C=[N+](C)[O-] → CN1CC(Cl)CO1

barrier, reaction energy (kJ/mol)
R = methoxycarbonyl, 33, -124
R = formyl, 39, -117
R = bromo, 53, -134
R = propynyl, 54, -119
R = methylsulfinyl, 56, -132
R = chloro, 56, -131
R = vinyl, 61, -113
R = methyl, 62, -128
R = fluoro, 62, -132